Computed barriers and reaction energies (electronic energies, gas phase; relative to separate molecules; products apart, ions in contact; closed-shell steps only; machine-learned potential, ±3 kJ/mol)

CC[C@@H:1]([Cl:2])[O:3][NH:4][C@H:5](N)[CH3:6]>>CC[CH:1]=[O:3].[Cl-:2].[NH2+]=[CH:5][NH:4][CH3:6]
broken C1–Cl2, O3–N4, C5–C6; formed N4–C6
energy change -128 kJ/mol, barrier 239 kJ/mol

---

CC#CN(C)/C([NH2:1])=[CH:2]\Cl>>CC#CN(C)C(=[NH:1])[CH2:2]Cl
broken N1–H3; formed C2–H3
energy change -46 kJ/mol, barrier 199 kJ/mol

CN(C#[C:1]C)/C(=C\Cl)[NH2:2]>>C[N+](=C=[CH:1]C)/C(=C\Cl)[NH-:2]
broken N2–H3; formed C1–H3
energy change 134 kJ/mol, barrier 200 kJ/mol

C[C:1]#C[N:2](C)/[C:3](=C\Cl)[NH2:4]>>C[CH:1]=C=[N:2]C.ClC=[C:3]=[NH:4]
broken N2–C3, N4–H5; formed C1–H5
energy change 78 kJ/mol, barrier 216 kJ/mol

C[C:1]#CN(/C(N)=C\Cl)[CH3:2]>>C/[CH:1]=[C-]/[N+](/C(N)=C\Cl)=[CH2:2]
broken C2–H3; formed C1–H3
energy change 129 kJ/mol, barrier 255 kJ/mol

---

N[C@H:1]([OH:2])[C@@H:3]1C(O)=[CH:4]1>>N[CH:1]=[O:2].OC1=[CH:3][CH2:4]1
broken C1–C3, O2–H5; formed C4–H5
energy change 14 kJ/mol, barrier 156 kJ/mol

OC1=C[C@@H]1[C@H:2]([NH2:1])[OH:3]>>OC1=CC1[CH:2]=[O:3].[NH3:1]
broken N1–C2, O3–H4; formed N1–H4
energy change 38 kJ/mol, barrier 170 kJ/mol

N[C@H](O)[C@H:1]1C=[C:2]1[OH:3]>>NC(O)[CH2:1]C=[C:2]=[O:3]
broken C1–C2, O3–H4; formed C1–H4
energy change -168 kJ/mol, barrier 252 kJ/mol

---

CC/[CH:1]=C(\S)[OH:2].N=C1C(Br)[C:4]1=[NH:3]>>CC[C@H:1](C(S)=[O:2])[C@@:4]1([NH2:3])C(=N)[C@@H]1Br
broken O2–H5; formed C1–C4, H5–N3
energy change -214 kJ/mol, barrier 14 kJ/mol

CC/[CH:1]=C(/O)[SH:2].N=C1C(Br)[C:3]1=[NH:4]>>CC[C@H:1](C(O)=[S:2])[C@:3]1([NH2:4])C(=N)[C@H]1Br
broken S2–H5; formed C1–C3, H5–N4
energy change -211 kJ/mol, barrier 30 kJ/mol

CC/[CH:1]=C(/O)[SH:2].N=C1C(Br)[C:3]1=[NH:4]>>CC[C@H:1](C(O)=[S:2])[C@@:3]1([NH2:4])C(=N)[C@@H]1Br
broken S2–H5; formed C1–C3, H5–N4
energy change -205 kJ/mol, barrier 40 kJ/mol